Calculated reaction path (electronic energies, gas phase; from a machine-learned potential, ±0.6 kcal/mol)

CCC(Cl)/C(C)=C/CP → C/C=C/C(C)=C/CP.Cl (loss of hydrogen chloride)

Reactant (Å):
C -2.12 -1.26 -2.53
C -0.93 -0.67 -1.78
C -1.20 -0.46 -0.30
Cl -1.45 -2.09 0.47
C -0.17 0.28 0.49
C -0.58 0.64 1.89
C 1.03 0.58 -0.03
C 2.15 1.28 0.67
P 3.29 0.00 1.40
H -3.00 -0.63 -2.42
H -1.89 -1.35 -3.59
H -2.36 -2.25 -2.15
H -0.69 0.31 -2.20
H -0.05 -1.30 -1.90
H -2.17 0.02 -0.17
H -1.52 1.20 1.87
H -0.77 -0.26 2.47
H 0.16 1.23 2.41
H 1.25 0.25 -1.04
H 1.79 1.96 1.44
H 2.74 1.86 -0.04
H 4.04 0.87 2.23
H 2.43 -0.40 2.45

Transition state (Å), 48.1 kcal/mol above it:
C -1.94 -1.18 -2.66
C -0.83 -0.92 -1.66
C -1.15 -0.34 -0.41
Cl -0.80 -2.89 0.62
C -0.26 0.34 0.49
C -0.61 0.31 1.95
C 0.80 1.00 -0.04
C 1.81 1.77 0.71
P 3.30 0.67 0.99
H -2.19 -0.28 -3.22
H -1.64 -1.95 -3.36
H -2.84 -1.52 -2.15
H 0.14 -0.68 -2.07
H -0.67 -1.93 -1.02
H -2.16 -0.52 -0.05
H -1.64 0.63 2.10
H -0.54 -0.72 2.30
H 0.04 0.95 2.54
H 0.95 0.94 -1.11
H 1.43 2.14 1.66
H 2.16 2.62 0.12
H 3.94 1.51 1.92
H 2.71 -0.15 1.97

Product (Å), at 12.4 kcal/mol:
C -1.93 -1.34 -2.60
C -0.94 -0.70 -1.68
C -1.26 -0.12 -0.52
Cl -0.36 -3.48 0.46
C -0.31 0.53 0.40
C -0.57 0.29 1.86
C 0.70 1.28 -0.08
C 1.78 1.93 0.73
P 3.24 0.78 0.82
H -1.90 -0.87 -3.59
H -1.70 -2.40 -2.75
H -2.94 -1.26 -2.21
H 0.10 -0.72 -1.98
H -0.63 -2.35 -0.11
H -2.30 -0.14 -0.20
H -1.57 0.61 2.12
H -0.50 -0.77 2.08
H 0.14 0.81 2.50
H 0.78 1.40 -1.15
H 1.43 2.20 1.73
H 2.12 2.84 0.24
H 3.95 1.45 1.84
H 2.66 -0.15 1.72

Bond lengths, start to saddle to product (Å; atoms in order): C2–H14 1.09, 1.20, 2.31; C3–Cl4 1.82, 2.77, 3.61; Cl4–H14 2.87, 1.91, 1.29


C=C1[C@H](C=O)[C@]12CBCS2 → O=C/C=C1/CC12CBCS2 ([1,3] shift of a group)

Reactant (Å):
C 0.99 -1.61 -1.68
C 0.90 -0.53 -0.91
C 1.65 0.53 -0.21
C 2.49 0.16 0.95
O 3.50 0.74 1.26
C 0.11 0.36 -0.09
C -0.60 -0.13 1.16
B -2.13 0.02 0.90
C -2.44 0.94 -0.33
S -0.86 1.67 -0.85
H 0.11 -2.16 -1.96
H 1.95 -1.94 -2.06
H 2.00 1.38 -0.78
H 2.14 -0.71 1.53
H -0.40 0.55 2.00
H -0.28 -1.12 1.48
H -2.98 -0.48 1.56
H -2.88 0.34 -1.14
H -3.16 1.73 -0.10

Transition state (Å), 27.5 kcal/mol above it:
C 1.23 -1.49 -1.64
C 1.15 -0.46 -0.79
C 2.17 0.53 -0.48
C 2.35 0.98 0.86
O 3.11 1.88 1.20
C -0.09 -0.02 -0.14
C -0.78 -0.73 0.98
B -2.28 -0.28 0.96
C -2.53 0.92 -0.02
S -0.91 1.41 -0.68
H 0.38 -2.13 -1.83
H 2.15 -1.68 -2.19
H 2.73 1.02 -1.27
H 1.77 0.43 1.63
H -0.40 -0.39 1.96
H -0.59 -1.81 0.97
H -3.14 -0.77 1.61
H -3.18 0.59 -0.83
H -3.01 1.77 0.45

Product (Å), at -3.6 kcal/mol:
C 0.51 -0.89 -1.49
C 1.36 -0.11 -0.59
C 2.56 0.35 -0.24
C 2.68 1.24 0.91
O 3.74 1.69 1.31
C -0.07 -0.12 -0.29
C -0.70 -0.88 0.86
B -2.24 -0.62 0.79
C -2.59 0.60 -0.13
S -1.01 1.38 -0.58
H 0.54 -1.98 -1.41
H 0.32 -0.50 -2.48
H 3.46 0.09 -0.79
H 1.73 1.49 1.41
H -0.39 -0.43 1.82
H -0.38 -1.92 0.90
H -3.06 -1.24 1.39
H -3.12 0.25 -1.02
H -3.23 1.34 0.35

Bond lengths, start to saddle to product (Å; atoms in order): C3–C6 1.55, 2.35, 2.67; C1–C6 2.68, 2.48, 1.54


CCC(=O)OC(=O)Cl → CCC(=O)Cl.O=C=O (loss of carbon dioxide)

Reactant (Å):
C 1.98 0.29 -0.69
C 0.48 0.49 -0.84
C -0.28 -0.07 0.32
O 0.14 -0.71 1.24
O -1.62 0.27 0.22
C -2.46 -0.29 1.14
O -3.00 0.31 1.99
Cl -2.75 -1.98 0.81
H 2.22 -0.77 -0.59
H 2.50 0.69 -1.55
H 2.35 0.80 0.20
H 0.21 1.54 -0.93
H 0.10 -0.00 -1.73

Transition state (Å), 21.5 kcal/mol above it:
C 1.56 -0.43 -1.05
C 0.47 0.53 -0.58
C 0.18 0.29 0.85
O 0.69 0.22 1.87
O -1.52 1.12 1.02
C -2.42 0.28 1.02
O -3.56 0.09 1.16
Cl -1.37 -1.54 0.58
H 1.22 -1.46 -0.97
H 1.79 -0.22 -2.09
H 2.47 -0.31 -0.46
H 0.79 1.57 -0.63
H -0.44 0.42 -1.15

Product (Å), at -19.7 kcal/mol:
C 1.63 -0.57 -1.19
C 0.72 0.40 -0.44
C 0.33 -0.15 0.91
O 0.70 0.21 1.97
O -2.23 1.53 0.57
C -3.11 0.89 0.99
O -3.99 0.26 1.40
Cl -0.81 -1.54 0.77
H 1.15 -1.53 -1.34
H 1.88 -0.15 -2.17
H 2.56 -0.72 -0.64
H 1.21 1.35 -0.25
H -0.19 0.57 -1.00

Changing bonds at start, saddle and product (Å; atoms numbered as listed): C3–O5 1.39, 1.89, 3.09; C6–Cl8 1.74, 2.14, 3.35; C3–Cl8 3.16, 2.41, 1.81